Calculated barriers for different R in [R]CN=C=S with phosphine (addition) (electronic energies, gas phase; relative to separate molecules; closed-shell steps only; lowest routes found; from a machine-learned potential)

R = 2-oxopropyl: CC(=O)CCN=C=S.P → CC(=O)CC/N=C/SP

| R | barrier (eV) | reaction energy (eV) |
|---|---|---|
| fluoro | 2.47 ± 0.02 | -0.72 ± 0.02 |
| mercapto | 2.48 ± 0.02 | -0.58 ± 0.02 |
| methoxy | 2.55 ± 0.02 | -0.56 ± 0.02 |
| methoxycarbonyl | 2.56 ± 0.03 | -0.49 ± 0.03 |
| silyl | 2.60 ± 0.02 | -0.56 ± 0.02 |
| H | 2.60 ± 0.02 | -0.53 ± 0.02 |
| methyl | 2.61 ± 0.02 | -0.51 ± 0.02 |
| 4-fluorophenyl | 2.61 ± 0.04 | -0.55 ± 0.04 |
| 2-oxopropyl | 2.62 ± 0.03 | -0.54 ± 0.03 |
| isopropyl | 2.64 ± 0.03 | -0.43 ± 0.02 |
| amino | 2.64 ± 0.02 | -0.46 ± 0.02 |
| hydroxymethyl | 2.68 ± 0.02 | -0.54 ± 0.02 |
| dihydroxyboryl | 2.84 ± 0.03 | -0.47 ± 0.02 |